Ring closure (ring of 6), calculated (gas phase, electronic energies; closed-shell steps only; from a machine-learned potential, ±0.6 kcal/mol)

(barrier; kcal/mol)
C#CC(N)=C=C=NO → NC1=C=CN(O)C#C1: 40.0
C#C/C(O)=C(\C#CC)CC → CCC1=C=C(C)C=C=C1O: 33.7
C#C/C(O)=C(/F)C#N → OC1=C=CN=C=C1F: 40.7
Cc1cccc(S(C)=O)c1 → CC1=C[C-]2C=CC1O[S+]2C: 86.3
C=C/N=N\C=C\CC → CCC1C=NN=CC1: 30.7
C#C/N=C(/C)C(N)=O → CC1=C([O-])[NH2+]C=C=N1: 60.6